Easiest reactions found, calculated (gas phase, electronic energies; products apart; closed-shell steps only)

Reactant: CC[C@@H](Cl)[C@](C)(N)F
Product: CC/C(Cl)=C(\C)N.F
Barrier: 1.86 ± 0.02 eV
Reaction energy: 0.73 ± 0.02 eV

Reactant: CC[C@@H](Cl)[C@](C)(N)F
Product: C=C(N)C(Cl)CC.F
Barrier: 1.92 ± 0.03 eV
Reaction energy: 0.83 ± 0.02 eV

Reactant: CC[C@@H](Cl)[C@](C)(N)F
Product: CCC(Cl)C(C)=N.F
Barrier: 2.08 ± 0.02 eV
Reaction energy: 0.69 ± 0.02 eV

Reactant: CC[C@@H](Cl)[C@](C)(N)F
Product: C/C=C/C(C)(N)F.Cl
Barrier: 2.56 ± 0.02 eV
Reaction energy: 0.98 ± 0.02 eV

Reactant: CC[C@@H](Cl)[C@](C)(N)F
Product: CC[C@H](C)[C@@](N)(F)Cl
Barrier: 3.02 ± 0.02 eV
Reaction energy: 0.14 ± 0.02 eV

Reactant: CC[C@@H](Cl)[C@](C)(N)F
Product: CC/C(Cl)=C(/C)N.F
Barrier: 3.29 ± 0.02 eV
Reaction energy: 0.84 ± 0.02 eV

Reactant: CC[C@@H](Cl)[C@](C)(N)F
Product: C=C(F)C(Cl)CC.N
Barrier: 3.35 ± 0.02 eV
Reaction energy: 1.16 ± 0.02 eV

---

Reactant: C[C@@H]1N=N[C@@H]([SiH3])[C@](C)(O)S1
Product: CC1=NN=CC(C)(O)S1.[SiH4]
Barrier: 2.12 ± 0.03 eV
Reaction energy: 0.46 ± 0.03 eV

Reactant: C[C@@H]1N=N[C@@H]([SiH3])[C@](C)(O)S1
Product: C=C1S[C@H](C)N=N[C@H]1[SiH3].O
Barrier: 2.81 ± 0.03 eV
Reaction energy: 0.56 ± 0.03 eV

---

Reactant: C=Cn1nn[nH]c1=O
Product: C=CN1NC1=O.N#N
Barrier: 2.48 ± 0.09 eV
Reaction energy: 0.39 ± 0.03 eV

Reactant: C=Cn1nn[nH]c1=O
Product: C=Cn1nnnc1O
Barrier: 2.52 ± 0.03 eV
Reaction energy: 0.43 ± 0.02 eV

Reactant: C=Cn1nn[nH]c1=O
Product: C#C.Oc1nnn[nH]1
Barrier: 3.07 ± 0.03 eV
Reaction energy: 2.06 ± 0.02 eV

Reactant: C=Cn1nn[nH]c1=O
Product: CC1N2N=NC(=O)N12
Barrier: 3.76 ± 0.03 eV
Reaction energy: 1.91 ± 0.03 eV

---

Reactant: ON/C=C/C(O)NCl
Product: N=C[C@@H](O)[C@@H](O)NCl
Barrier: 2.19 ± 0.02 eV
Reaction energy: -1.79 ± 0.02 eV

Reactant: ON/C=C/C(O)NCl
Product: O.ON/C=C/C=N/Cl
Barrier: 2.30 ± 0.02 eV
Reaction energy: 0.05 ± 0.02 eV

Reactant: ON/C=C/C(O)NCl
Product: O/N=C/CC(O)NCl
Barrier: 2.34 ± 0.02 eV
Reaction energy: -0.61 ± 0.02 eV

Reactant: ON/C=C/C(O)NCl
Product: Cl.N=C(O)/C=C/NO
Barrier: 2.68 ± 0.09 eV
Reaction energy: -1.20 ± 0.02 eV

Reactant: ON/C=C/C(O)NCl
Product: C=CNO.O=CNCl
Barrier: 3.04 ± 0.02 eV
Reaction energy: 0.32 ± 0.02 eV

Reactant: ON/C=C/C(O)NCl
Product: N=C=CC(O)NCl.O
Barrier: 3.23 ± 0.03 eV
Reaction energy: -0.85 ± 0.02 eV